Calculated reactions (gas phase, no zero-point energy; relative to separate molecules)

Reactant: C1=CONC1
Product: O=CC1CN1
Barrier: 35.1 ± 2.0 kcal/mol

Reactant: C1=CONC1
Product: C=CON=C
Barrier: 98.5 ± 2.1 kcal/mol

Reactant: C=C1CC[C@@]2(Cl)C[C@@H]1S2
Product: ClC12CC=C(CC1)CS2
Barrier: 51.8 ± 2.1 kcal/mol

Reactant: C=C1CC[C@@]2(Cl)C[C@@H]1S2
Product: C=CC(=C)CCC(=S)Cl
Barrier: 53.0 ± 2.1 kcal/mol

Reactant: C=C1CC[C@@]2(Cl)C[C@@H]1S2
Product: C=C1C[C@@H]2S[C@H]1C[C@H]2Cl
Barrier: 79.7 ± 0.6 kcal/mol

Reactant: N=C1C=C[SiH2]1.S=C1C(Br)=NN2CN12
Product: BrC1=NN2CN2[C@@]12NC1=C[C@@H]([SiH2]1)S2
Barrier: 36.9 ± 0.9 kcal/mol

Reactant: N=C1C=C[SiH2]1.S=C1C(Br)=NN2CN12
Product: BrC1=NN2CN2[C@@]12SNC1=C[C@H]2[SiH2]1
Barrier: 37.7 ± 0.9 kcal/mol

Reactant: C/N=N\C(C)O.NNC(N)=C=O
Product: CC(O)NN(C)C(=O)/C(N)=N/N
Barrier: 0.3 ± 0.9 kcal/mol

Reactant: CO[C@@]1(C)CCC=N[C@]1(N)F
Product: COC1(C)CCC=NC1=N.F
Barrier: 36.7 ± 0.8 kcal/mol

Reactant: CO[C@@]1(C)CCC=N[C@]1(N)F
Product: COC(C)(CCC=N)C(=N)F
Barrier: 54.2 ± 0.8 kcal/mol

Reactant: CO[C@@]1(C)CCC=N[C@]1(N)F
Product: C.C=C/C=N\C(N)(F)C(C)=O
Barrier: 92.5 ± 0.8 kcal/mol

Reactant: C=C1C(=O)N1F.CC(O)=C(N)N
Product: C=C1N(F)[C@@]1(O)[C@](C)(O)C(=N)N
Barrier: 1.8 ± 0.8 kcal/mol

Reactant: CC(=O)NC(F)F
Product: C/C(O)=N\C(F)F
Barrier: 45.3 ± 0.5 kcal/mol

Reactant: CC(=O)NC(F)F
Product: CC(=O)/N=C\F.F
Barrier: 59.2 ± 0.5 kcal/mol

Reactant: CC(=O)NC(F)F
Product: CC(=O)/N=C/F.F
Barrier: 59.9 ± 0.5 kcal/mol

Reactant: CC(=O)NC(F)F
Product: CC(=O)F.N=CF
Barrier: 59.9 ± 0.5 kcal/mol

Reactant: CC(=O)NC(F)F
Product: C=C(O)NC(F)F
Barrier: 68.6 ± 0.5 kcal/mol

Reactant: CC(=O)NC(F)F
Product: CC(=N)OC(F)F
Barrier: 78.0 ± 0.5 kcal/mol

Reactant: CC(=O)NC(F)F
Product: C=C=O.NC(F)F
Barrier: 79.2 ± 0.5 kcal/mol

Reactant: CC(=O)NC(F)F
Product: C.O=C=NC(F)F
Barrier: 88.0 ± 0.5 kcal/mol

Reactant: CC(=O)[C@@]12CN[C@@H]1S2
Product: C/C([O-])=C1/C[NH+]=CS1
Barrier: 29.7 ± 0.6 kcal/mol

Reactant: CC(=O)[C@@]12CN[C@@H]1S2
Product: CC(=O)C1(C=N)CS1
Barrier: 41.9 ± 0.6 kcal/mol

Reactant: CC(=O)[C@@]12CN[C@@H]1S2
Product: CC(=O)C1(S)C=NC1
Barrier: 57.2 ± 0.6 kcal/mol

Reactant: CC(=O)[C@@]12CN[C@@H]1S2
Product: CC(=O)C1=CNC1S
Barrier: 70.9 ± 2.1 kcal/mol